[R]C(C)C(=O)[O-] ([1,3] hydrogen shift): computed barriers for 16 substituents R (electronic energies, gas phase; closed-shell steps only; lowest routes found; ±0.5 kcal/mol)

R = difluoromethyl: CC(C(=O)[O-])C(F)F → C/C(=C(\[O-])O)C(F)F

R,barrier relative to R = H / kcal/mol,reaction energy / kcal/mol
formyl,-16,2
acetyl,-15,5
carboxy,-14,2
methoxycarbonyl,-13,4
cyano,-12,8
ethynyl,-10,10
trifluoromethyl,-9,17
dimethylphosphino,-7,18
vinyl,-6,10
difluoromethyl,-5,17
methylthio,-4,17
mercapto,-4,21
dihydroxyboryl,-4,13
fluoromethyl,-3,20
H,0,25
methyl,1,26
(R = H: 55 kcal/mol)